Computed reactions, easiest found (gas phase, no zero-point energy; products apart; closed-shell steps only; from a machine-learned potential)

C=C1SC(C)NN1C
* C=C(S)N(C)/N=C/C, activation energy 41.1 ± 0.6 kcal/mol   ΔE 14.8 ± 0.6 kcal/mol
* C=CNN(C)C(C)=S, activation energy 53.9 ± 0.6 kcal/mol   ΔE 1.8 ± 0.6 kcal/mol
* C/N=C1\CS1.CC=N, activation energy 59.3 ± 2.1 kcal/mol   ΔE 18.1 ± 0.6 kcal/mol
* C/C=N/N(C)C(C)=S, activation energy 59.7 ± 0.6 kcal/mol   ΔE -7.6 ± 0.6 kcal/mol

C[C@H]1CC[Si@]1(C)CNO
* C=N.C[C@H]1CC[Si@]1(C)O, activation energy 31.6 ± 0.7 kcal/mol   ΔE -48.1 ± 0.6 kcal/mol
* CC[C@H](C)[Si@@]1(C)CNO1, activation energy 42.9 ± 0.6 kcal/mol   ΔE -23.3 ± 0.6 kcal/mol
* C[C@H]1CC[Si@]1(C)C=N.O, activation energy 56.1 ± 0.6 kcal/mol   ΔE -21.9 ± 0.6 kcal/mol